Isomers, calculated energies in kcal/mol (gas phase, electronic energies; best shapes found; ±0.4 kcal/mol)

COC1=C(C)CC(=O)C1 < C=C1OCC(OC)=C1C < C=C(OC)C1(C)CC1=O
0.0, 15.6, 39.3

---

SC[SiH]1CCS1 < SC1[SiH2]CCS1 < S=C[SiH2]CCS
0.0, 11.9, 32.7

---

SCC1C=CCC1 < S=CC1CCCC1 < S[C@H]1[C@@H]2CCC[C@H]12
0.0, 0.6, 5.9

---

CO/C(C=C=O)=C/C(=O)O < COC(=C=C=O)C=C(O)O < COC1=CC(O)=C1C(=O)O < COC1=CC(O)(O)C1=C=O
0.0, 19.7, 38.8, 45.2

---

CC(Cl)S(=O)(=O)Cl < CS(=O)(=O)C(Cl)Cl < C=S(=O)(O)C(Cl)Cl < CS(=O)(O)=C(Cl)Cl
0.0, 8.8, 54.3, 57.1

---

CO[C@]12CCC(=O)[C@H](C1)O2 < C=C(CCC(=O)C=O)OC < CO[C@]12CC=C(O)[C@H](C1)O2
0.0, 5.0, 15.2